Reactions found by calculation (gas phase, electronic energies; products apart; closed-shell steps only; from a machine-learned potential, ±3 kJ/mol)

C[C@H]1CC[C@:1](ON)([NH2:2])[S:3]1>>CC(CC[C:1](ON)=[NH:2])[SH:3]
broken C1-S3, N2-H4; formed S3-H4
ΔE = +29 kJ/mol   barrier 184 kJ/mol

C[C@H]1CC[C@@:1]([NH2:2])([O:3]N)S1>>CC1CC[C:1](=[NH:2])S1.N[OH:3]
broken C1-O3, N2-H4; formed O3-H4
ΔE = +44 kJ/mol   barrier 193 kJ/mol

NO[C@]1(N)CC[C@H:2]([CH3:1])[S:3]1>>NOC(N)(CC[CH:2]=[CH2:1])[SH:3]
broken C1-H4, C2-S3; formed S3-H4
ΔE = +88 kJ/mol   barrier 296 kJ/mol

O[C@H](F)[C@@H]1N=C[O:3][C@@H:2]1[NH2:1]>>O[C@H](F)[C@H](/N=C\[OH:3])[CH:2]=[NH:1]
broken N1-H4, C2-O3; formed O3-H4
ΔE = +46 kJ/mol   barrier 139 kJ/mol

F[C@H]([C@H]1[C@@H:2]([NH2:1])[O:3]C=[N:4]1)[OH:5]>>F[C@H]([C@@H]([CH:2]=[NH:1])[NH:4]C=[O:3])[OH:5]
broken N1-H6, C2-O3, O5-H7; formed N4-H7, O5-H6
ΔE = -1 kJ/mol   barrier 143 kJ/mol

N[C@H]1OC=N[C@H]1[C@H:1]([OH:2])[F:3]>>N[C@H]1OC=N[C@H]1[CH:1]=[O:2].[FH:3]
broken C1-F3, O2-H4; formed F3-H4
ΔE = +70 kJ/mol   barrier 208 kJ/mol

N[C@H]1O[CH:1]=N[C@H:2]1[C@@H:3](F)[OH:4]>>F[CH:3]=[O:4].NC1O[CH2:1]N=[CH:2]1
broken C2-C3, O4-H5; formed C1-H5
ΔE = +87 kJ/mol   barrier 270 kJ/mol

N[C@H]1OC=N[C@H:1]1[C@@H:2](F)[OH:3]>>F[CH:2]=[O:3].NC1OC=N[CH2:1]1
broken C1-C2, O3-H4; formed C1-H4
ΔE = +66 kJ/mol   barrier 390 kJ/mol